Calculated reactions, lowest barriers found (electronic energies, gas phase; products apart; closed-shell steps only; ±3 kJ/mol)

reactant: C=C(CCC)C(F)C(C)=C=O
product: CC#COC/C(=C/F)CCC
barrier: 244 kJ/mol
reaction energy: +163 kJ/mol

reactant: C=C(CCC)C(F)C(C)=C=O
product: C#CCCC.C/C(C=O)=C\F
barrier: 330 kJ/mol
reaction energy: +138 kJ/mol

reactant: C=C(CCC)C(F)C(C)=C=O
product: CCC[C@H]1CCC(=C=O)[C@@H]1F
barrier: 445 kJ/mol
reaction energy: -67 kJ/mol


reactant: C[C@@](O)(F)[C@@]1(C)C=N1
product: CC(=O)C1(C)C=N1.F
barrier: 175 kJ/mol
reaction energy: +35 kJ/mol

reactant: C[C@@](O)(F)[C@@]1(C)C=N1
product: C.CC1(C(=O)F)C=N1
barrier: 364 kJ/mol
reaction energy: +24 kJ/mol